Calculated reactions (gas phase, electronic energies; relative to separate molecules; closed-shell steps only)

O=C1CCC1=S.OC1=NCCC1
  O=C1CC[C@]1(S)[C@]1(O)CCC=N1   barrier 23 ± 1 kcal/mol
  O[C@]1([C@@]2(O)CCC2=S)CCC=N1   barrier 38 ± 2 kcal/mol
  OC1(OC2=NCCC2)CCC1=S   barrier 39 ± 1 kcal/mol
C/N=C(\C(Cl)=C=CO)[SiH](C)O
  C=N/C(=C(Cl)\C=C/O)[SiH](C)O   barrier 27 ± 1 kcal/mol
  C/[NH+]=C(\C(Cl)=C=C[O-])[SiH](C)O   barrier 37 ± 1 kcal/mol
  C/N=C(\C(Cl)=C\C=O)[SiH](C)O   barrier 48 ± 1 kcal/mol
  C=N[C@]1([Si@@H](C)O)C(Cl)=C1CO   barrier 55 ± 1 kcal/mol
  C/N=C1\[C@H](Cl)/C(=C/O)O[Si@H]1C   barrier 73 ± 1 kcal/mol
  CN/C(=C(\Cl)C#CO)[SiH](C)O   barrier 81 ± 1 kcal/mol
NO/C=C(/[SiH3])OCO
  C=O.NOCC(=O)[SiH3]   barrier 42 ± 1 kcal/mol
  C=O.NO/C=C(\O)[SiH3]   barrier 48 ± 1 kcal/mol
  N.O=C=C([SiH3])OCO   barrier 76 ± 1 kcal/mol
CN(N)/C(O)=C/S
  CN(N)C(=O)CS   barrier 36 ± 1 kcal/mol
  CN(N)C(=O)C=S.[H][H]   barrier 56 ± 1 kcal/mol
CON1CCOCS1
  C1=NSCOC1.CO   barrier 48 ± 2 kcal/mol
  CO/N=C/COCS   barrier 59 ± 2 kcal/mol
  COCOCCN=S   barrier 70 ± 2 kcal/mol
  C=CN(OC)SCO   barrier 80 ± 1 kcal/mol
COC1=CO/C(=C/O)C(=O)O1
  COC1=COC(C=O)=C(O)O1   barrier 10 ± 1 kcal/mol
C[Si@H](O)C[C@H](O)C=O
  C[Si@]1(O)C[C@H](O)CO1   barrier 41 ± 1 kcal/mol
  C=CC=O.C[SiH](O)O   barrier 45 ± 1 kcal/mol
  C[Si@H]1C[C@H](O)[C@H](O)O1   barrier 46 ± 1 kcal/mol
  C[Si@H]1C[C@H](O)[C@@H](O)O1   barrier 49 ± 1 kcal/mol
  C[C@@H]1O[Si@H](O)C[C@@H]1O   barrier 61 ± 1 kcal/mol
  CC(O)C=O.C[SiH]=O   barrier 72 ± 1 kcal/mol
  C[SiH](O)C/C(O)=C\O   barrier 78 ± 1 kcal/mol
C=CC1C=CCN1
  C=C.c1cc[nH]c1   barrier 57 ± 1 kcal/mol
  C1N[C@H]2[C@H]3C[C@@H]1[C@H]32   barrier 63 ± 1 kcal/mol
  C=[C-]C1C=CC[NH2+]1   barrier 66 ± 1 kcal/mol
  C1=CCN=C1.C=C   barrier 73 ± 1 kcal/mol
  C=C/C=N\CC=C   barrier 89 ± 2 kcal/mol
  C=CC(C=C)N=C   barrier 96 ± 1 kcal/mol
C/C=C/C(C)C(F)F
  C/C=C/C(C)=C\F.F   barrier 67 ± 1 kcal/mol
  C/C=C/C(C)=C/F.F   barrier 68 ± 1 kcal/mol
  C/C=C/[C@H](F)[C@@H](C)F   barrier 94 ± 1 kcal/mol
CNCCC[SiH3]
  CN1CCC[SiH2]1.[H][H]   barrier 46 ± 1 kcal/mol
  CCCN(C)[SiH3]   barrier 57 ± 1 kcal/mol
  CCC[SiH2]NC   barrier 83 ± 1 kcal/mol
  C.C1CN[SiH2]C1   barrier 87 ± 1 kcal/mol
  C1C[SiH2]C1.CN   barrier 90 ± 2 kcal/mol
  CCCNC[SiH3]   barrier 94 ± 1 kcal/mol
  CN.[SiH3]C1CC1   barrier 98 ± 2 kcal/mol
COCC(C)=C=CO
  C=C(C)/C=C\O.C=O   barrier 44 ± 1 kcal/mol
  C=C(C)/C=C/O.C=O   barrier 47 ± 1 kcal/mol
  COC/C(C)=C\C=O   barrier 47 ± 1 kcal/mol
  C#CC(=C)COC.O   barrier 75 ± 1 kcal/mol
  C.COCC#CC=O   barrier 84 ± 1 kcal/mol
  CC#CC=O.[CH2-][OH+]C   barrier 92 ± 1 kcal/mol
C=C(F)C(S)/N=C\C
  C=C(F)C([S-])/[NH+]=C\C   barrier 31 ± 1 kcal/mol
  C[C@H]1C[C@@]2(F)[C@H](S)N12   barrier 62 ± 1 kcal/mol